Addition: 15 computed examples (gas phase, no zero-point energy; relative to separate molecules; closed-shell steps only; machine-learned potential)

(barrier, reaction energy; kcal/mol)
- Br.CC(=O)C/C=C/N(C)C → CC(=O)CCC(Br)N(C)C: 0.9 ± 0.7, -24.9 ± 0.7
- CN(C)/C=C/c1ccc(Cl)cc1.S → CN(C)C(S)Cc1ccc(Cl)cc1: 24.4 ± 0.9, -13.7 ± 0.9
- CSC=C=O.Nc1ccccc1 → CSCC(=O)C1C=CC=CC1=N: 29.2 ± 0.9, -0.5 ± 0.9
- COc1ccc(C=C=O)cc1.F → COc1ccc(CC(=O)F)cc1: 31.6 ± 0.8, -28.8 ± 0.8
- O=C=CB(O)O.c1c[nH]cn1 → O=C(CB(O)O)n1[c-][nH+]cc1: 35.5 ± 0.8, -5.8 ± 0.8
- NC(=O)C=C=O.Nc1ccccc1 → NC(=O)CC(=O)Nc1ccccc1: 35.9 ± 0.9, -38.3 ± 0.9
- C#N.CN(C)/C=C\CN → C=NC(/C=C/N)N(C)C: 38.5 ± 0.6, -8.8 ± 0.6
- O=C=CCC(=O)O.S → O=C=CCC(O)(O)S: 41.1 ± 0.6, 5.2 ± 0.6
- C=[N+](C)[O-].CN(C)/C=C/CF → CN(C)/C=C/C(F)CN(C)O: 48.0 ± 0.8, -22.8 ± 0.8
- O=C=Cc1ccccc1.O=CO → O=C=CC1=CC(OC=O)CC=C1: 49.8 ± 0.5, 17.1 ± 0.5
- C=COC.O=C=CCl → C=COCC(Cl)C=O: 51.6 ± 0.6, -30.8 ± 0.6
- COc1ccc(C=C=O)cc1.S → COC1=CC=C(C=C=O)C(S)C1: 53.0 ± 0.9, 7.0 ± 0.8
- C#CC=C=O.O=CO → C=C=CC(=O)C(=O)O: 54.7 ± 0.3, -26.6 ± 0.3
- C=CN(C)C.CN → C[NH+](C)[CH-]CCN: 80.4 ± 0.5, 34.9 ± 0.5
- CS/C=C\N(C)C.c1c[nH]cn1 → CSC(CN(C)C)c1c[nH]cn1: 87.8 ± 2.2, -24.0 ± 0.8